Calculated reaction path (gas phase, no zero-point energy; machine-learned potential, ±0.8 kcal/mol)

CN(C)C#CC(C)(O)C(=O)O → C[N+](C)=C=CC(C)(O)C(=O)[O-] ([1,4] hydrogen shift)

Start (Å)
C -2.922 -0.593 0.651
N -1.936 0.475 0.762
C -2.016 1.237 2.003
C -0.693 0.149 0.371
C 0.431 -0.129 0.015
C 1.769 -0.416 -0.505
C 1.673 -1.348 -1.721
O 2.581 -0.999 0.488
C 2.450 0.882 -0.977
O 3.639 1.023 -0.889
O 1.661 1.798 -1.541
H -2.841 -1.057 -0.327
H -2.780 -1.358 1.422
H -3.915 -0.162 0.760
H -1.297 2.050 1.970
H -1.811 0.612 2.877
H -3.018 1.653 2.090
H 2.675 -1.532 -2.105
H 1.235 -2.289 -1.398
H 1.056 -0.913 -2.505
H 3.463 -0.625 0.354
H 0.743 1.540 -1.371

Saddle point (Å), 24.3 kcal/mol above the start
C -2.790 -0.879 1.075
N -1.653 0.038 1.096
C -1.502 0.878 2.287
C -0.803 0.106 0.148
C 0.088 0.343 -0.716
C 1.509 -0.140 -0.851
C 1.638 -1.138 -1.994
O 2.058 -0.645 0.334
C 2.209 1.201 -1.247
O 3.379 1.328 -0.905
O 1.433 1.996 -1.873
H -2.788 -1.426 0.139
H -2.706 -1.571 1.911
H -3.712 -0.309 1.172
H -0.619 1.495 2.165
H -1.392 0.242 3.163
H -2.386 1.503 2.400
H 2.697 -1.326 -2.160
H 1.148 -2.074 -1.727
H 1.198 -0.744 -2.908
H 2.905 -0.173 0.396
H 0.236 1.290 -1.481

Product (Å), 15.2 kcal/mol from the start
C -2.163 -0.882 1.851
N -1.309 0.115 1.201
C -0.663 1.119 2.071
C -1.055 0.085 -0.029
C -0.439 0.232 -1.159
C 0.989 -0.295 -1.198
C 1.328 -0.954 -2.511
O 1.220 -1.138 -0.103
C 1.753 1.087 -0.940
O 2.121 1.181 0.256
O 1.802 1.864 -1.890
H -2.571 -1.543 1.095
H -1.557 -1.446 2.555
H -2.962 -0.369 2.382
H 0.122 1.615 1.503
H -0.221 0.587 2.909
H -1.417 1.815 2.429
H 2.379 -1.234 -2.497
H 0.727 -1.850 -2.661
H 1.166 -0.255 -3.330
H 1.742 -0.533 0.474
H -0.841 0.797 -1.987

Bond lengths, start to saddle to product (Å; atoms in order): O11–H22 0.97, 1.44, 2.85; C5–H22 2.19, 1.23, 1.08